Isomers by computed energy, kJ/mol (gas phase, electronic energies; best shapes found; from a machine-learned potential, ±3 kJ/mol)

BC#CC(O)(F)F  0
[OH+]=C([BH2-]F)C#CF  59
BC(O)=C=C(F)F  85

---

C/C(O)=C(\C)CC(=O)Cl  0
CC(=O)O[C@@]1(Cl)C[C@@H]1C  43
C[C@@]12C[C@]1(Cl)O[C@]2(C)O  145

---

CC(=C=S)C(Cl)C#CCl  0
CC#CSC(Cl)=C=CCl  35
C/C=[C-]/[S+]=C(/Cl)C#CCl  186

---

CCC[SiH2]/N=C\S  0
CCC([SiH3])NC=S  59
CCC([SiH3])/N=C/S  99
CCC1[SiH2]N1CS  131

---

CC1=C(F)CC=CC1=O  0
C#C/C(C)=C(/F)CC=O  199
C=C(F)/C(C)=C1\C=CO1  246
CC1=C(F)CC2C=C1O2  378
CC1=C2O[C@@H]3C[C@@]1(F)[C@H]23  435

---

CC/C=C/N=C(\C)CC  0
CC/C=C\N=C(\C)CC  3
C=C(CC)C(C=N)CC  11
CC[C@@H]1C=N[C@@]1(C)CC  31